Calculated reactions, lowest barriers found (electronic energies, gas phase; relative to separate molecules)

product, barrier, reaction energy (kJ/mol)

Start: C=C1CCC(O)C1
C=C(C)CCC=O	206 ± 1	22 ± 1
C=C(C)C/C=C/O	334 ± 8	56 ± 1
C=C(CC)CC=O	364 ± 1	26 ± 1

---

Start: C=C(CO)N=N.FC(=S)C1=CN1
OCC1=NN[C@H]2N[C@@]2(C(F)=S)C1	47 ± 4	-384 ± 4  ([4+2] cycloaddition)
OCC1=NNC(F)(C2=CN2)SC1	89 ± 4	-150 ± 4  ([4+2] cycloaddition)

---

Start: OCN1CSC1.S=CC1CC1
SC(OCN1CSC1)C1CC1	123 ± 3	-51 ± 3  (addition)
C1CC1CSOCN1CSC1	232 ± 3	-15 ± 3  (addition)